Easiest computed reactions found for C#C/C=C/N(C)C, by partner (electronic energies, gas phase; relative to separate molecules; closed-shell steps only; ±0.7 kcal/mol)

formaldehyde oxide: C#C[C@@H]1COO[C@H]1N(C)C, barrier -7.4 kcal/mol, ΔE -61.0 kcal/mol
hydrogen bromide: C#CCC(Br)N(C)C, barrier 3.3 kcal/mol, ΔE -18.6 kcal/mol
nitrone: C#C[C@@H]1ON(C)C[C@H]1N(C)C, barrier 20.3 kcal/mol, ΔE -20.2 kcal/mol
1,3-butadiene: C=C[C@@H]1CC=C=C[C@@H]1N(C)C, barrier 22.3 kcal/mol, ΔE -4.6 kcal/mol
boron trifluoride: CN(C)/C=C/C(F)=C/B(F)F, barrier 24.2 kcal/mol, ΔE -2.9 kcal/mol
phosphine: C=C=CC(P)N(C)C, barrier 32.5 kcal/mol, ΔE -14.7 kcal/mol
silane: C=C=CC([SiH3])N(C)C, barrier 36.9 kcal/mol, ΔE -18.8 kcal/mol
dimethylamine: C=C=CC(N(C)C)N(C)C, barrier 40.0 kcal/mol, ΔE -15.1 kcal/mol
pyridine: CN(C)[C@@H]1C=C=C[C@@H]2C=NC=C[C@@H]21, barrier 43.3 kcal/mol, ΔE 26.4 kcal/mol
aniline: C=C=CC(Nc1ccccc1)N(C)C, barrier 47.6 kcal/mol, ΔE -12.4 kcal/mol
hydrazine: C#CC(CN(C)C)NN, barrier 61.1 kcal/mol, ΔE -10.1 kcal/mol